Loss of propene, calculated reaction energy (gas phase, no zero-point energy; products apart; closed-shell steps only; from a machine-learned potential)

(reaction energy; kcal/mol)
C=C1OC(=O)CN1C(C)C → C=CC.CC1=NCC(=O)O1: +8.6 ± 0.7
CC=C=CCCC → C#CCC.C=CC: +25.2 ± 0.3
CC(C)C(=C=C=O)C(N)(N)F → C=CC.NC(N)(F)C#CC=O: +33.3 ± 0.8
CC(C)CC#CC(=O)CN → C=C=CC(=O)CN.C=CC: +23.9 ± 0.7
C=C(C)C(C)(C)N → C=CC.CC(C)=N: +16.6 ± 0.5